Retro-[2+2] cycloaddition, calculated (gas phase, electronic energies; products apart; closed-shell steps only)

(barrier, reaction energy; kJ/mol)
CNC1(N=O)OCS1>>C=O.CNC(=S)N=O  137 ± 2  +7 ± 2
B/C=C/CC1=COC1=O>>B/C=C/CC#C.O=C=O  177 ± 3  -62 ± 3
C[C@H]1CC(=S)[C@@H]1S>>C/C=C/S.C=C=S  188 ± 2  +107 ± 2
C[C@H]1CP(S)[C@@H]1C>>C/C=C/C.C=PS  247 ± 2  +125 ± 2
COC1=NC(=O)C1>>C=C=O.COC#N  253 ± 2  +122 ± 2
NC1CS/C1=N\F>>C=CN.FN=C=S  254 ± 9  +141 ± 2
O=C=C=C1CC2CCN12>>C=C.O=C=C=C1CC=N1  279 ± 3  +94 ± 3
NCCCC1CCC1>>C=C.C=CCCCN  281 ± 9  +91 ± 2
FCCC1CCC1>>C=C.C=CCCF  284 ± 9  +94 ± 2
C=C1OC(N)C1=O>>C=C=C=O.NC=O  285 ± 2  +67 ± 2
C=C([SiH3])CC1(Cl)CCS1>>C=C([SiH3])CC(=C)Cl.C=S  312 ± 9  +128 ± 3
CC(C)(S)C1=CCC1>>C#CC(C)(C)S.C=C  344 ± 9  +147 ± 2